Computed reactions and barriers (electronic energies, gas phase; relative to separate molecules; from a machine-learned potential, ±0.8 kcal/mol)

C=[C:1]=CC(C)=[S:2].CC1(F)C([NH2:4])=[N:3]1 → C=[C:1](/C=C(/C)[SH:2])[N:3]1C(=[NH:4])C1(C)F (addition): broken N4–H5; formed C1–N3, S2–H5; Ea = 16.4 kcal/mol   reaction energy -20.8 kcal/mol